Computed reactions and their energies (gas phase, electronic energies; reactants and products apart; closed-shell steps only; ±0.02 eV)

# C[SiH2][NH+]1[BH2-]C1C(C)F

| product | reaction energy (eV) |
|---|---|
| C[SiH2]N1B[C@H]1[C@H](C)F.[H][H] | 1.06 |
| C[SiH2]N1B[C@H]1[C@@H](C)F.[H][H] | 1.04 |
| BN(/C=C/C)[SiH2]C.F | -0.38 |
| BN[C@H]([SiH2]C)[C@H](C)F | -0.32 |
| BN(CC(C)F)[SiH2]C | -0.91 |
| C/C=C1/[BH2-][NH+]1[SiH2]C.F | 0.95 |

# C=C(Cl)C(C)(C)F

| product | reaction energy (eV) |
|---|---|
| C=C(C)C(=C)Cl.F | 0.61 |
| C#CC(C)(C)F.Cl | 1.44 |
| C[C@]1(F)C[C@]1(C)Cl | 0.43 |

# CB1N[C@H]2C=C[C@]1(S)CC2

| product | reaction energy (eV) |
|---|---|
| CB=N.SC1=CC=CCC1 | 1.43 |
| CBNC1C=CC(=S)CC1 | 0.44 |
| C=CC1(S)CC=CNB1C | 0.45 |
| CB=NC1CC=C(S)CC1 | 0.64 |
| C=CC1CCC(=S)B(C)N1 | 0.39 |
| CCC1C=CC(=S)B(C)N1 | 0.03 |
| CCC1(S)C=CC=NB1C | 0.98 |

# C=C(N)[C@H](C)[C@H](Cl)CC

| product | reaction energy (eV) |
|---|---|
| C=C(N)/C(C)=C/CC.Cl | 0.75 |
| CC[C@@H](Cl)[C@@H](C)C(C)=N | -0.16 |
| C=C=N.CCC(Cl)CC | 1.27 |

# C[C@H](Cl)[C@H](C)C(N)N

| product | reaction energy (eV) |
|---|---|
| C/C=C(\C)C(N)N.Cl | 0.86 |
| C=CC(C)C(N)N.Cl | 0.95 |
| C[C@H](Cl)[C@H](C)C=N.N | 0.57 |
| C/C(=C/N)C(C)Cl.N | 0.61 |

# CN(P)C1=C(N)C1O

| product | reaction energy (eV) |
|---|---|
| CN(P)[C]/C(N)=C\O | 0.00 |
| C[N+](=P)[C-]1[C@H](N)[C@@H]1O | 0.53 |

# CC/C=C(\N=C(/C)CO)NC

| product | reaction energy (eV) |
|---|---|
| CC[C@H]1C[C@@H](CO)N=C1NC | -0.96 |

# CC#CCSC.S=C1CCNC1

| product | reaction energy (eV) |
|---|---|
| CSC=C=C(C)SC1CCNC1 | -0.96 |
| C/C=C(\CSC)SC1=CNCC1 | -1.59 |